[1,5] hydrogen shift, calculated barrier and reaction energy (gas phase, no zero-point energy; closed-shell steps only)

(barrier, reaction energy; kcal/mol)
C/C=C(\O)C1=CCO1>>CC/C(O)=C1\C=CO1  81 ± 1  +3 ± 1
CCC#C/C(N)=C\F>>CC=C=C=C(N)CF  66 ± 1  +3 ± 1
NC(=O)/N=N\CO>>N/C(O)=N/N=C\O  36 ± 1  -22 ± 1
N#CC1=CNCC1=O>>N=C=C1C=NCC1=O  112 ± 1  +23 ± 1
CC1CC(=S)N1N=S>>CC1C=C([S-])/[N+]1=N\S  65 ± 1  +22 ± 1
C/N=N\C(=N)NC>>C=N/N=C(\N)NC  30 ± 1  -19 ± 1
C=CC1=C(O)CC1>>C/C=C1/CCC1=O  27 ± 1  -12 ± 1
C1=NCCC=1C1=NCC1>>C1=NCC/C1=C1/CC=N1  62 ± 2  -58 ± 2
C/C(=C/C(=O)S)CP>>CC(=C/P)/C=C(\O)S  36 ± 1  +19 ± 1
C#CC/C(C)=[O+]\C(C)=O>>C#C/C=C(\C)OC(C)=[OH+]  21 ± 1  0 ± 1
NCC(=S)C(=O)CC(S)S>>NCC(=S)C(=[OH+])CC([S-])S  45 ± 2  +28 ± 2